[R]c1ccccc1 with vinyl alcohol (addition): calculated barriers against R (gas phase, electronic energies; relative to separate molecules; lowest routes found)

R = acetoxy: C=CO.CC(=O)Oc1ccccc1 → CC(=O)OC1=CC=CC(CC=O)C1

| R | barrier (kJ/mol) | reaction energy (kJ/mol) |
|---|---|---|
| chloromethyl | 184 ± 3 | 4 ± 3 |
| acetamido | 185 ± 4 | 1 ± 4 |
| aminomethyl | 187 ± 3 | 7 ± 3 |
| chloro | 188 ± 3 | 4 ± 3 |
| acetoxy | 189 ± 2 | 8 ± 2 |
| H | 197 ± 2 | 15 ± 2 |